Calculated reaction energies (electronic energies, gas phase; reactants and products apart; machine-learned potential, ±0.03 eV)

N=C=C1OCN[C@H](S)[C@H]1O
- N=C=C1OC[NH2+][C@H]([S-])[C@H]1O: energy change 0.82 eV  ([1,3] hydrogen shift)
- C=N[C@H](S)[C@@H](O)C(=O)C=N: energy change -0.50 eV
- C=N[C@H](S)[C@@H](O)C(O)=C=N: energy change 0.36 eV
- N=C=C1OCNC=C1O.S: energy change 0.82 eV  (loss of hydrogen sulfide)
- N#C[C-]1OCN[C@H](S)[C@H]1[OH2+]: energy change 2.38 eV  ([1,5] hydrogen shift)

Cc1nsc(F)c1C.NC1=NCC1F
- C=C1C(C)=NS[C@]1(F)[C@@]1(N)NC[C@@H]1F: energy change -0.04 eV  (addition)
- CC1=NS[C@H](F)[C@@]1(C)NC1=NC[C@H]1F: energy change -0.10 eV  (addition)